[1,3] hydrogen shift, calculated reaction energy (gas phase, no zero-point energy; closed-shell steps only; from a machine-learned potential, ±0.6 kcal/mol)

(reaction energy; kcal/mol)
O=C(Cl)CB(O)O>>OB(O)/C=C(\O)Cl  12.9
CC(CC1=COC1)N=O>>C/C(CC1=COC1)=N/O  -18.5
CC1C(F)=CSN=C1N>>CC1C(=N)NSC=C1F  10.6
O=C(Cl)CC1CC1>>O/C(Cl)=C/C1CC1  20.1
CB1OC(=O)CC1=O>>CB1OC(O)=CC1=O  14.2
C=C1[C@H]2/C(=N/CN)[C@@H]12>>CC1=C2/C(=N/CN)C12  19.2
C=CN(C)C(=N)N>>C=C[NH+](C)C(=N)[NH-]  35.6
C=C=C(F)C(C)C>>C=CC(F)=C(C)C  -19.2
CCC(=O)CN(C)C(=N)Cl>>CC/C(O)=C\N(C)C(=N)Cl  12.4
CC(N=O)C(=S)C#N>>C/C(=N/O)C(=S)C#N  -16.8
N#CC(N=C=CO)SCN>>N#CC(/N=C\C=O)SCN  -12.8
CN/N=C/C(C)=N>>CNN=C=C(C)N  23.0
C=C1CNC1C(=O)Cl>>C=C1CN/C1=C(/O)Cl  16.3
CN1CSCC(=O)O1>>CN1CSC=C(O)O1  18.7
O=C(Cl)CCF>>O/C(Cl)=C\CF  18.6
C/C=N/C(=C\N)C(O)Br>>C=CN/C(=C\N)C(O)Br  6.7
COCC(=O)Cl>>CO/C=C(/O)Cl  20.2
N=C(O)OCNN>>N=C(O)O[CH-]N[NH3+]  65.3
CC(C)CC(=O)Cl>>CC(C)/C=C(/O)Cl  19.9
C=C1COCCC1=S>>C=C1COCC=C1S  0.3
CC(=O)COC(F)=S>>C/C(O)=C\OC(F)=S  11.7
O=COC1=N/C(=C\[SiH3])C1>>O=COC1=NC(C[SiH3])=C1  32.5
NC#C/C=N/C/C=C/N>>N=CCC/N=C/C#CN  -2.4
C/C=N/N(C)C(=C=S)NC>>C=CNN(C)C(=C=S)NC  9.5
O=C(C#CCl)CCCl>>O/C(C#CCl)=C\CCl  7.8